Calculated reactions, lowest barriers found (gas phase, electronic energies; products apart; machine-learned potential)

CS/C=N/OC(=O)CN

| product | reaction energy (kcal/mol) | barrier (kcal/mol) |
|---|---|---|
| CSC#N.NCC(=O)O | -31.1 ± 0.6 | 35.4 ± 0.6 |


CSN(CN)[C@@H]1O[C@H]1C

| product | reaction energy (kcal/mol) | barrier (kcal/mol) |
|---|---|---|
| C=N.CS/N=C/C(C)O | 4.8 ± 0.6 | 33.7 ± 0.6 |
| CSN(CN)CC(C)=O | -18.5 ± 0.6 | 49.9 ± 0.6 |
| C=S.C[C@@H]1O[C@H]1NCN | 19.3 ± 0.6 | 59.0 ± 0.7 |
| C=CC(O)N(CN)SC | -8.8 ± 0.6 | 63.9 ± 0.7 |
| C=N.CSN[C@@H]1O[C@H]1C | 22.7 ± 0.6 | 64.7 ± 0.6 |


CP(C)CC(=O)O/N=C/CN

| product | reaction energy (kcal/mol) | barrier (kcal/mol) |
|---|---|---|
| CP(C)CC(=O)O.N#CCN | -33.7 ± 0.8 | 38.3 ± 0.8 |
| C#N.C=N.CP(C)CC(=O)O | -6.7 ± 0.8 | 48.8 ± 0.8 |
| CP(C)CC(=O)O/N=[C-]/C[NH3+] | 60.4 ± 0.8 | 63.7 ± 0.8 |
| CP(C)/C=C(\O)O/N=C/CN | 21.0 ± 0.8 | 71.8 ± 0.8 |
| CP(C)C=C=O.NC/C=N/O | 29.4 ± 0.8 | 72.0 ± 0.8 |


C=C1CC(Br)(OC)C1

| product | reaction energy (kcal/mol) | barrier (kcal/mol) |
|---|---|---|
| Br.C=C1C=C(OC)C1 | 19.2 ± 0.6 | 35.0 ± 0.6 |
| CO[C@]12C[C@@]1(CBr)C2 | 27.6 ± 0.6 | 42.5 ± 0.7 |
| C=C1C[C@@H](OC)[C@H]1Br | 4.2 ± 0.6 | 65.3 ± 0.7 |
| C=C(Br)CC(=C)OC | -4.5 ± 0.6 | 71.6 ± 0.6 |
| C[C@]12CO[C@](Br)(C1)C2 | -9.5 ± 0.6 | 99.9 ± 0.6 |


CC(=O)/C=N/OC(=O)CC1CO1

| product | reaction energy (kcal/mol) | barrier (kcal/mol) |
|---|---|---|
| CC(=O)C#N.O=C(O)CC1CO1 | -27.7 ± 0.8 | 35.9 ± 0.8 |


C/N=C1/CC1=C=O

| product | reaction energy (kcal/mol) | barrier (kcal/mol) |
|---|---|---|
| C=NC1=C(C=O)C1 | 9.7 ± 0.5 | 45.6 ± 0.5 |
| C=NC(=C)C=C=O | -25.2 ± 0.5 | 45.6 ± 2.1 |
| C/N=C/C=C=C=O | -11.2 ± 0.5 | 54.2 ± 0.5 |
| CN=C=CC=C=O | -14.9 ± 0.5 | 56.5 ± 0.6 |
| C=NC12CC1=C2O | 33.7 ± 0.5 | 72.7 ± 2.1 |